Calculated relative energies of isomers, kJ/mol (gas phase, no zero-point energy; best shapes found; ±2 kJ/mol)

| isomer | energy |
|---|---|
| C=C1[C@H](O)C(=C)[C@H](S)[C@H]1C | 0 |
| C=CC(=C)C(O)/C(C)=C\S | 58 |
| C/C(=C/S)C(O)C1=CCC1 | 96 |

| isomer | energy |
|---|---|
| CC1=C(CN)[C@@](Cl)(Br)O[C@H]1C | 0 |
| C/C=C(/C)C(Br)(CN)C(=O)Cl | 12 |
| C=C1[C@H](C)O[C@H](Cl)[C@@]1(Br)CN | 20 |
| C/C=C(\CCl)C(Br)(C=O)CN | 42 |

| isomer | energy |
|---|---|
| CC1C=C(N)CS1 | 0 |
| CC1=CC(N)CS1 | 7 |
| C/C=C1/SCC1N | 80 |
| CC#CC(N)CS | 139 |

| isomer | energy |
|---|---|
| NC(=S)CCC(=O)Cl | 0 |
| N=C1CC(O)(Cl)CS1 | 43 |
| C=C1NC(O)(Cl)CS1 | 74 |
| C=C(N)SCC(=O)Cl | 84 |
| N=C1COC(Cl)CS1 | 103 |
| C=C(Cl)OCC(N)=S | 124 |

| isomer | energy |
|---|---|
| CC(=O)C(C)(N)C#N | 0 |
| CC(N)(C#N)CC=O | 23 |
| C[C@](N)(C#N)[C@@H]1CO1 | 109 |
| CC(N)=C=NCC=O | 163 |

| isomer | energy |
|---|---|
| C/C(C(=O)O)=C(/O)CC=O | 0 |
| CC(C(=O)O)C(=O)CC=O | 9 |
| CC(C(=O)O)/C(O)=C\C=O | 23 |
| CC1=C(O)OC(O)CC1=O | 29 |
| CC1C(=O)C=COC1(O)O | 33 |
| CC(C(=O)CC=O)=C(O)O | 36 |
| C/C(C(=O)O)=C1/CC(O)O1 | 63 |
| C/C(C(=O)O)=C1\CC(O)O1 | 80 |